Calculated reaction path (electronic energies, gas phase; ±0.6 kcal/mol)

C=C(F)C1CC=NC1 → C=NC1CC=C(F)C1 ([3,3] sigmatropic shift)

Start (Å)
C 0.03 -0.05 -2.22
C -0.66 -0.49 -1.18
F -1.96 -0.82 -1.36
C -0.27 -0.67 0.25
C 1.20 -0.35 0.55
C 1.10 1.04 1.13
N -0.07 1.43 1.45
C -1.02 0.36 1.14
H 1.07 0.22 -2.13
H -0.45 0.03 -3.19
H -0.53 -1.69 0.53
H 1.61 -1.03 1.29
H 1.85 -0.41 -0.32
H 1.96 1.67 1.30
H -1.90 0.77 0.64
H -1.35 -0.08 2.08

Saddle point (Å), 61.6 kcal/mol above the start
C -0.12 0.53 1.59
C 0.51 1.22 0.54
F 0.25 2.53 0.37
C 0.92 0.45 -0.53
C 0.83 -1.01 -0.11
C -0.61 -1.03 0.42
N -1.52 -0.51 -0.41
C -0.91 0.10 -1.44
H 0.48 -0.16 2.17
H -0.89 1.05 2.15
H 1.56 0.82 -1.33
H 0.96 -1.68 -0.96
H 1.54 -1.28 0.66
H -0.93 -1.77 1.14
H -0.28 -0.48 -2.11
H -1.43 0.93 -1.91

Product (Å), 7.3 kcal/mol from the start
C -0.22 0.54 1.37
C 0.83 1.23 0.58
F 1.10 2.52 0.83
C 1.46 0.47 -0.31
C 0.91 -0.92 -0.24
C -0.41 -0.75 0.55
N -1.63 -0.57 -0.24
C -1.56 -0.25 -1.47
H 0.12 0.33 2.39
H -1.15 1.11 1.44
H 2.28 0.79 -0.94
H 0.75 -1.38 -1.21
H 1.58 -1.58 0.31
H -0.60 -1.61 1.19
H -0.62 -0.12 -2.01
H -2.48 -0.09 -2.01

Changing bonds at start, saddle and product (Å; atoms numbered as listed): C4-C8 1.55, 2.07, 3.32; C1-C6 3.68, 2.01, 1.54


C#CC(C)(O)N(Cl)[SiH2]C → C#CC(C)=O.C[SiH2]NCl

Start (Å)
C -2.44 1.70 0.73
C -1.27 1.46 0.55
C 0.15 1.12 0.38
C 0.98 1.68 1.52
O 0.54 1.67 -0.86
N 0.37 -0.33 0.23
Cl -0.17 -1.20 1.64
Si -0.14 -1.14 -1.26
C 0.15 -2.96 -1.05
H -3.47 1.93 0.88
H 0.86 2.76 1.55
H 2.03 1.43 1.35
H 0.67 1.26 2.47
H 1.49 1.52 -0.94
H 0.72 -0.62 -2.34
H -1.56 -0.85 -1.57
H 1.16 -3.14 -0.67
H -0.56 -3.41 -0.37
H 0.06 -3.45 -2.02

Saddle point (Å), 40.2 kcal/mol above the start
C -2.14 1.98 -0.34
C -1.03 1.65 -0.01
C 0.32 1.26 0.44
C 0.58 1.70 1.87
O 1.31 1.46 -0.44
N 0.48 -0.35 0.34
Cl 0.39 -1.36 1.77
Si -0.47 -1.16 -0.98
C 0.39 -2.76 -1.35
H -3.11 2.28 -0.66
H 0.61 2.79 1.86
H 1.55 1.32 2.19
H -0.20 1.38 2.55
H 1.48 0.13 -0.11
H -0.45 -0.24 -2.12
H -1.83 -1.37 -0.45
H 1.42 -2.58 -1.65
H 0.39 -3.43 -0.49
H -0.11 -3.26 -2.18

Product (Å), 3.4 kcal/mol from the start
C -1.96 2.42 -0.67
C -0.84 2.30 -0.25
C 0.50 2.14 0.30
C 0.60 2.23 1.79
O 1.45 1.93 -0.42
N 0.47 -0.83 0.51
Cl 0.69 -1.85 1.89
Si -0.48 -1.57 -0.76
C 0.18 -3.20 -1.35
H -2.94 2.52 -1.06
H 0.18 3.18 2.14
H 1.64 2.15 2.10
H 0.02 1.43 2.23
H 1.39 -0.48 0.26
H -0.46 -0.56 -1.84
H -1.83 -1.73 -0.20
H 1.18 -3.09 -1.77
H 0.22 -3.92 -0.54
H -0.46 -3.61 -2.13

Bond lengths, start to saddle to product (Å; atoms in order): C3-N6 1.48, 1.62, 2.97; O5-H14 0.96, 1.38, 2.51; N6-H14 2.47, 1.19, 1.01